Computed reactions, easiest found (electronic energies, gas phase; reactants and products apart; closed-shell steps only; ±2 kJ/mol)

Start: NC1CCC(=O)N1
  N=CCCC(=N)O   Ea = 213 kJ/mol, energy change 83 kJ/mol
  N.O=C1CCC=N1   Ea = 219 kJ/mol, energy change 96 kJ/mol  (loss of ammonia)
  NC1CCC(O)=N1   Ea = 224 kJ/mol, energy change 45 kJ/mol  ([1,3] hydrogen shift)
  N=CCCC(N)=O   Ea = 245 kJ/mol, energy change 36 kJ/mol
  N/C=C/CC(N)=O   Ea = 279 kJ/mol, energy change 50 kJ/mol
  NC1CC=C(O)N1   Ea = 322 kJ/mol, energy change 110 kJ/mol  ([1,3] hydrogen shift)
  N=C(N)CCC=O   Ea = 324 kJ/mol, energy change 78 kJ/mol
  CCC(=O)NC=N   Ea = 427 kJ/mol, energy change 39 kJ/mol

---

Start: CONC1=CC1.OC1(Cl)CC1
  CON[C@H]1C[C@@H]1OC1(Cl)CC1   Ea = 205 kJ/mol, energy change -167 kJ/mol  (addition)